Loss of acetaldehyde, calculated (gas phase, electronic energies; products apart; closed-shell steps only; from a machine-learned potential)

(reaction energy, barrier; kJ/mol)
CCC[C@@](O)(C=O)[C@@H](C)O | CC=O.CCC/C(O)=C/O | 101 ± 2 | 151 ± 2
C[C@@H](O)O[C@@H](N)F | CC=O.NC(O)F | 55 ± 2 | 203 ± 2
CCOC(C)C(=O)C(C)(C)O | C/C=C(\O)C(C)(C)O.CC=O | 58 ± 2 | 250 ± 2
CC(=O)C/C=C\O | C=CC=O.CC=O | 99 ± 1 | 273 ± 1
CCC(S)CC=O | CC=O.CCC=S | 87 ± 2 | 349 ± 2
CN[C@@](C)(C(C)C)[C@H](C)O | CC=O.CNC(C)C(C)C | 54 ± 3 | 377 ± 3